Calculated reactions (gas phase, no zero-point energy; relative to separate molecules; closed-shell steps only; from a machine-learned potential)

product, barrier (kJ/mol)

C=C(C)[C@@H](Cl)[C@H]1CO1
C=C(C)C(Cl)C(C)=O	261 ± 9
C=C(C)/C(Cl)=C\CO	264 ± 2

---

CN1C=C(F)N1N.SC1=COC1
CN1C[C@@](F)([C@@H]2OCC2=S)N1N	59 ± 4  (addition)

---

CC1=CC2(C)[BH-](C1)OC2=[NH2+]
CC1=CC(C)(C(=[NH2+])O)[BH-]=C1	151 ± 3

---

BrC1=C=NNC1.C=C=CC=C=S
S=C=CC#CCC1(Br)C=NNC1	52 ± 9  (addition)
C=C1C=CC(=S)C2=NNCC12Br	56 ± 9  ([4+2] cycloaddition)

---

COC1CSNO1
C=S=N.COC=O	87 ± 2  (retro-[3+2] cycloaddition)
COC1CS1.N=O	278 ± 2
C1=CSNO1.CO	279 ± 2  (loss of methanol)
CONSCC=O	289 ± 2

---

O=C1CN2CC(=S)C12O
O=C1CNCC(=S)C1=O	195 ± 3